Computed reactions and their energies (electronic energies, gas phase; reactants and products apart; closed-shell steps only; machine-learned potential)

Start: CCC(=S)CC(=O)Cl
→ CCC(=S)C=C=O.Cl: energy change 18.4 ± 0.6 kcal/mol  (loss of hydrogen chloride)
→ CC/C(S)=C\C(=O)Cl: energy change -2.3 ± 0.6 kcal/mol  ([1,3] hydrogen shift)
→ CC/C(S)=C/C(=O)Cl: energy change -4.4 ± 0.6 kcal/mol  ([1,3] hydrogen shift)
→ C/C=C1/CC(O)(Cl)S1: energy change 14.1 ± 0.6 kcal/mol
→ C/C=C1\CC(O)(Cl)S1: energy change 14.9 ± 0.6 kcal/mol
→ Cl.O=C1CCC(=S)C1: energy change 5.8 ± 0.6 kcal/mol  (loss of hydrogen chloride)
→ C/C=C(\S)CC(=O)Cl: energy change 1.5 ± 0.6 kcal/mol  ([1,3] hydrogen shift)
→ CCC1=CC(O)(Cl)S1: energy change 19.5 ± 0.6 kcal/mol

---

Start: CSC(Br)=C=CC(C)(C)F
→ CS[C]/C(Br)=C\C(C)(C)F: energy change 26.4 ± 0.7 kcal/mol  ([1,2] shift of a group)
→ C=S.CC(C)(F)CC#CBr: energy change 33.3 ± 0.7 kcal/mol
→ C=C(C)C=C=C(Br)SC.F: energy change 12.8 ± 0.7 kcal/mol  (loss of hydrogen fluoride)
→ C#CC(Br)SC.C=C(C)F: energy change 30.7 ± 0.7 kcal/mol
→ CSC(Br)=C=C=C(C)C.F: energy change 20.8 ± 0.7 kcal/mol  (loss of hydrogen fluoride)
→ CS/C(Br)=C1/C(F)C1(C)C: energy change 10.4 ± 0.7 kcal/mol
→ C/C(=C/C(C)(C)F)C(=S)Br: energy change -16.4 ± 0.7 kcal/mol  ([1,3] shift of a group)
→ C.CC(C)(F)C#CC(=S)Br: energy change 18.0 ± 0.7 kcal/mol  (loss of methane)

---

Start: O=C[C@@]12N=C(O)[C@@H]1O2
→ O=CC1=NC1(O)C=O: energy change -18.9 ± 0.6 kcal/mol
→ O=Cc1nc(O)co1: energy change -61.1 ± 0.6 kcal/mol  (ring opening)
→ O=C[C@@]12NC(=O)[C@@H]1O2: energy change -22.8 ± 0.6 kcal/mol  ([1,3] hydrogen shift)
→ O=C=NC1(C=O)CO1: energy change -45.4 ± 0.6 kcal/mol

---

Start: CC/C=C(\F)C(C)O
→ C=C/C(F)=C/CC.O: energy change 10.9 ± 0.6 kcal/mol  (loss of water)
→ CCC[C@@]1(F)O[C@@H]1C: energy change 3.7 ± 0.6 kcal/mol
→ CCC=C=C(C)O.F: energy change 23.7 ± 0.6 kcal/mol  (loss of hydrogen fluoride)
→ CCC#CC(C)O.F: energy change 25.9 ± 0.6 kcal/mol  (loss of hydrogen fluoride)
→ C/C=C\C(F)=C/C.O: energy change 12.2 ± 0.6 kcal/mol  (loss of water)

---

Start: C[C@@H](Br)C[C@@H](O)Cl
→ CC(Br)CC=O.Cl: energy change 12.4 ± 0.5 kcal/mol  (loss of hydrogen chloride)
→ CC(Br)/C=C/O.Cl: energy change 19.9 ± 0.5 kcal/mol  (loss of hydrogen chloride)
→ Br.C=CCC(O)Cl: energy change 23.1 ± 0.5 kcal/mol  (loss of hydrogen bromide)
→ Br.C/C=C/C(O)Cl: energy change 23.3 ± 0.5 kcal/mol  (loss of hydrogen bromide)
→ OC(Cl)CCCBr: energy change 3.1 ± 0.5 kcal/mol
→ CC(Br)/C=C/Cl.O: energy change 18.6 ± 0.5 kcal/mol  (loss of water)
→ C[C@@H](CBr)[C@@H](O)Cl: energy change 1.9 ± 0.5 kcal/mol
→ CC(C)Br.O=CCl: energy change 12.4 ± 0.5 kcal/mol

---

Start: C#CC1(NC)CCC1
→ C=C=C1CCC1.C=N: energy change 18.4 ± 0.6 kcal/mol
→ C=C1N(C)C12CCC2: energy change 4.7 ± 0.6 kcal/mol

---

Start: C=C(CO)OC#CCO
→ C#CCO.O=C=CCO: energy change 0.6 ± 0.4 kcal/mol
→ C=C=CO.O=C=CCO: energy change -2.4 ± 0.4 kcal/mol
→ C=C1COC(CO)[C]O1: energy change 11.0 ± 0.4 kcal/mol
→ C#CCO.OC#CCO: energy change 32.5 ± 0.4 kcal/mol
→ C=C(CO)O[C]C1CO1: energy change 41.0 ± 0.4 kcal/mol

---

Start: CNC(C)/C(C)=C(/N)S
→ C[NH2+]C(C)/C(C)=C(/N)[S-]: energy change 3.9 ± 0.6 kcal/mol  ([1,5] hydrogen shift)
→ CNC(C)/C(C)=C(/[NH3+])[S-]: energy change 21.2 ± 0.6 kcal/mol  ([1,3] hydrogen shift)
→ CN[C@@H](C)[C@@H](C)C(N)=S: energy change -14.8 ± 0.6 kcal/mol  ([1,3] hydrogen shift)
→ CNC(C)C(C)=C=N.S: energy change 27.9 ± 0.6 kcal/mol  (loss of hydrogen sulfide)

---

Start: C=CC(O)(Br)C#N
→ Br.C=CC(=O)C#N: energy change 5.4 ± 0.5 kcal/mol  (loss of hydrogen bromide)
→ C=CC(=O)Br.[C-]#[NH+]: energy change 18.3 ± 0.5 kcal/mol
→ C[C@@H]1O[C@@]1(Br)C#N: energy change 10.2 ± 0.5 kcal/mol
→ C[C@@H]1O[C@]1(Br)C#N: energy change 9.6 ± 0.5 kcal/mol

---

Start: CSOCN.NC#CCON
→ CSOCNC([C]N)CON: energy change -4.0 ± 0.8 kcal/mol  (addition)

---

Start: C[C@@H](S)N/C=C/[C@@](C)(S)C#N
→ C[C@@H]([S-])/[NH+]=C\C[C@@](C)(S)C#N: energy change 21.7 ± 0.8 kcal/mol  ([1,5] hydrogen shift)
→ C[C@@H]([S-])[NH2+]/C=C/[C@@](C)(S)C#N: energy change 28.9 ± 0.8 kcal/mol  ([1,3] hydrogen shift)
→ C.CC(S)(C#N)/C=C/NC=S: energy change 7.0 ± 0.8 kcal/mol  (loss of methane)

---

Start: C=C(C)[SiH](C)/C(=N\C)NC
→ C=C(C)[SiH2]C.CN=C=NC: energy change 27.9 ± 0.7 kcal/mol